Isomers, calculated energies in eV (electronic energies, gas phase; best shapes found; machine-learned potential)

C=C[C@@](C)(S)[C@H](CC)C(C)=O  0.00
C=C[C@@](C)(O)[C@@H](CC)C(C)=S  0.39 ± 0.03
C=C1[C@@](C)(O)[C@@H](CC)[C@]1(C)S  0.52 ± 0.03
CC[C@H]1[C@](C)(S)[C@@]2(C)O[C@@]12C  0.75 ± 0.03

---

O=C(S)[BH2-]S/[N+](O)=C\S  0.00
O=C(S)[BH2-]S[NH+](O)C=S  0.67 ± 0.03
O=NC(S)S[BH2-]C(O)=[SH+]  0.75 ± 0.03
O=C(S)[BH2-][S+]1C(S)N1O  0.87 ± 0.03

---

C[C@@H]1COCCC[C@H]1O  0.00
CCCOCC(C)C=O  0.26 ± 0.02
CCCOCCCC=O  0.28 ± 0.02
C=C(C)C(O)CCCO  0.38 ± 0.02
C=CC[C@@H](O)[C@H](C)CO  0.42 ± 0.02

---

CNC(O)(S)C(C)=O  0.00
C[NH2+]C(O)([S-])C(C)=O  0.31 ± 0.02
CN[C@@]1(S)O[C@]1(C)O  0.81 ± 0.02